Isomers, calculated energies in kcal/mol (gas phase, no zero-point energy; best shapes found; machine-learned potential)

NC(C=S)/C(S)=N\C=C\C=S  0
N[C@@H](C=S)/C(S)=N\[C@H]1C=CS1  9 ± 1
NC(=C\[S-])/C(S)=N\C1CC=[S+]1  31 ± 2
NC(C[S-])C(=[SH+])/N=C1/C=CS1  40 ± 2

CC1=C[C@@H](C)[C@@H](C)O1  0
C=C1C[C@@H](C)[C@@H](C)O1  1 ± 1
C=C[C@H]1C[C@@H](O)[C@@H]1C  20 ± 1
C=C[C@H]1O[C@H](C)[C@@H]1C  25 ± 1
C=C=C[C@@H](C)[C@@H](C)O  28 ± 1